Computed reactions and their energies (gas phase, electronic energies; products apart)

reactant: C[Si](C)(C)CC(=O)CO
product: C=C(CO)O[Si](C)(C)C
reaction energy: -7.0 ± 0.6 kcal/mol

reactant: C[Si](C)(C)CC(=O)CO
product: C[Si](C)(C)/C=C(\O)CO
reaction energy: +12.9 ± 0.6 kcal/mol

reactant: C[Si](C)(C)CC(=O)CO
product: C=O.C[Si](C)(C)CC=O
reaction energy: +27.5 ± 0.6 kcal/mol

reactant: CC(C)(C)C(O)C(=O)C[N+](=O)[O-]
product: C=[N+]([O-])OC(=O)C(O)C(C)(C)C
reaction energy: +8.4 ± 0.8 kcal/mol

reactant: CC(C)(C)C(O)C(=O)C[N+](=O)[O-]
product: C=[N+]([O-])O.CC(C)(C)C=O.[C-]#[O+]
reaction energy: +29.6 ± 0.8 kcal/mol

reactant: CC(C)(C)C(O)C(=O)C[N+](=O)[O-]
product: CC(C)(C)C(O)C(=O)/C=[N+](/[O-])O
reaction energy: +4.3 ± 0.8 kcal/mol

reactant: CC(C)(C)C(O)C(=O)C[N+](=O)[O-]
product: CC(C)(C)/C(O)=C(/[O-])C[N+](=O)O
reaction energy: +38.5 ± 2.2 kcal/mol

reactant: CC(C)(C)C(O)C(=O)C[N+](=O)[O-]
product: CC(C)(C)C(O)C(=O)CON=O
reaction energy: +1.4 ± 0.8 kcal/mol

reactant: CC(C)(C)C(O)C(=O)C[N+](=O)[O-]
product: CC(C)(C)C1OCC1=O.O=NO
reaction energy: +23.6 ± 0.8 kcal/mol